Loss of ethane, calculated barrier and reaction energy (gas phase, electronic energies; products apart; closed-shell steps only)

barrier, reaction energy in kcal/mol
CCC/N=C(\C)C(N)SC>>C=NC(=C)C(N)SC.CC  83.6 ± 0.7  29.6 ± 0.7
C=CC(O)(CC)CO>>C=CC(=O)CO.CC  88.7 ± 0.3  10.3 ± 0.3
CCC(C)(O)/C(C)=N/CO>>CC.CC(=O)/C(C)=N/CO  92.4 ± 0.7  12.5 ± 0.7
CCC1(N)C=C(NC)CO1>>CC.CNC1=CC(=N)OC1  94.8 ± 2.2  8.2 ± 0.7
CC[C@@H](NC)[C@H](C)O>>C/N=C/C(C)O.CC  102.7 ± 0.6  13.0 ± 0.6
CN/C(=N/C(C)C)OC>>C/C=N\C(=O)NC.CC  108.2 ± 0.8  -7.8 ± 0.6